Computed reactions, easiest found (gas phase, no zero-point energy; relative to separate molecules; products apart, ions in contact; closed-shell steps only; from a machine-learned potential)

reactant: C=C1C(C)=NC/C1=C/C
product: C=CC1=C(C)C(C)=NC1
barrier: 35 ± 1 kcal/mol
reaction energy: -6 ± 1 kcal/mol

reactant: NS[C@@H]1BSC[C@]1(F)CF
product: FCC1(F)CSBC1=S.N
barrier: 38 ± 1 kcal/mol
reaction energy: 10 ± 1 kcal/mol

reactant: CC(C)C(C)(Br)N(C)O
product: C=NC(C)(Br)C(C)C.O
barrier: 63 ± 1 kcal/mol
reaction energy: -21 ± 1 kcal/mol

reactant: CC(C)C(C)(Br)N(C)O
product: CC(C)C(C)Br.CN=O
barrier: 112 ± 1 kcal/mol
reaction energy: 26 ± 1 kcal/mol

reactant: C=C1CCC1=O.CN1C[SiH2]1
product: CC1=C(O[SiH]2CN2C)CC1
barrier: 18 ± 1 kcal/mol
reaction energy: -46 ± 1 kcal/mol

reactant: C=C1CCC1=O.CN1C[SiH2]1
product: OC1=C(CCN2C[SiH2]2)CC1
barrier: 61 ± 1 kcal/mol
reaction energy: -20 ± 1 kcal/mol

reactant: O[C@@H]1O[C@@H]2C[C@]12NN=C=S
product: N#C[S-].N=C1CC=[O+]C1O
barrier: 29 ± 2 kcal/mol
reaction energy: 2 ± 2 kcal/mol

reactant: O[C@@H]1O[C@@H]2C[C@]12NN=C=S
product: O=CC/C(=C/O)NN=C=S
barrier: 33 ± 1 kcal/mol
reaction energy: -26 ± 1 kcal/mol

reactant: O[C@@H]1O[C@@H]2C[C@]12NN=C=S
product: O=C[C@@]1(NN=C=S)C[C@H]1O
barrier: 45 ± 1 kcal/mol
reaction energy: -20 ± 1 kcal/mol

reactant: O[C@@H]1O[C@@H]2C[C@]12NN=C=S
product: O=CO.S=C=NNC1=CC1
barrier: 67 ± 1 kcal/mol
reaction energy: 10 ± 1 kcal/mol

reactant: O[C@@H]1O[C@@H]2C[C@]12NN=C=S
product: OCOC1C/C1=N/N=C=S
barrier: 90 ± 1 kcal/mol
reaction energy: 1 ± 1 kcal/mol

reactant: O[C@@H]1O[C@@H]2C[C@]12NN=C=S
product: OCOC1C/C1=N\N=C=S
barrier: 92 ± 1 kcal/mol
reaction energy: 1 ± 1 kcal/mol

reactant: N/N=C/NO.NCS/C=C/O
product: NCSC(CO)N(N)/C=N\O
barrier: 33 ± 1 kcal/mol
reaction energy: -19 ± 1 kcal/mol